Lowest calculated barriers found (electronic energies, gas phase; reactants and products apart; closed-shell steps only; from a machine-learned potential)

From C=CO/C(CO)=C(\C)Cl
→ C/C(Cl)=C1/COC(C)O1: reaction energy -89 ± 3 kJ/mol; barrier 219 ± 3 kJ/mol
→ C=CO[C@]1([C@H](C)Cl)CO1: reaction energy 30 ± 3 kJ/mol; barrier 284 ± 3 kJ/mol
→ C=C=C(CO)OC=C.Cl: reaction energy 134 ± 3 kJ/mol; barrier 318 ± 3 kJ/mol  (loss of hydrogen chloride)
→ C=COC(=C)C(=C)Cl.O: reaction energy 40 ± 3 kJ/mol; barrier 343 ± 3 kJ/mol  (loss of water)

From C=C(SN)C(C)(N)N
→ C=C(SN)C(C)=N.N: reaction energy 38 ± 2 kJ/mol; barrier 232 ± 2 kJ/mol  (loss of ammonia)
→ CC1(SN)CC1(N)N: reaction energy 28 ± 2 kJ/mol; barrier 325 ± 9 kJ/mol

From CC[C@]1(N)OC(=O)C[C@@H]1C
→ CCC(=N)C(C)CC(=O)O: reaction energy 26 ± 3 kJ/mol; barrier 143 ± 3 kJ/mol
→ CCC1=C(C)CC(=O)O1.N: reaction energy 75 ± 3 kJ/mol; barrier 309 ± 3 kJ/mol  (loss of ammonia)
→ C/C=C1\OC(=O)CC1C.N: reaction energy 82 ± 3 kJ/mol; barrier 334 ± 3 kJ/mol  (loss of ammonia)

From CC(C)(C)C1=CC(=O)OC1([O-])F
→ CC(C)(C)C1(F)C=C([O-])OC1=O: reaction energy 12 ± 4 kJ/mol; barrier 39 ± 4 kJ/mol  ([1,2] shift of a group)
→ CC(C)(C)C1=C([O-])OC(=O)C1F: reaction energy 20 ± 4 kJ/mol; barrier 58 ± 4 kJ/mol  ([1,3] shift of a group)

From C=C(C)C1(CN)CCCN1
→ C=C(C)C1(CN)C[CH-]C[NH2+]1: reaction energy 276 ± 3 kJ/mol; barrier 328 ± 3 kJ/mol  (hydrogen shift)
→ C=C(C)C1(CN)[CH-]CC[NH2+]1: reaction energy 269 ± 3 kJ/mol; barrier 331 ± 3 kJ/mol  (hydrogen shift)
→ C=CC.NCC1=NCCC1: reaction energy 53 ± 3 kJ/mol; barrier 410 ± 3 kJ/mol  (loss of propene)
→ C=C(C)/C(CN)=N/CCC: reaction energy 33 ± 3 kJ/mol; barrier 442 ± 3 kJ/mol

From CCCSC(C)(O)CC
→ CCC(C)=O.CCCS: reaction energy 40 ± 3 kJ/mol; barrier 191 ± 3 kJ/mol
→ C=C(O)CC.CCCS: reaction energy 89 ± 3 kJ/mol; barrier 247 ± 3 kJ/mol
→ C/C=C(/C)O.CCCS: reaction energy 84 ± 3 kJ/mol; barrier 254 ± 3 kJ/mol
→ C/C=C(\C)SCCC.O: reaction energy 63 ± 3 kJ/mol; barrier 285 ± 3 kJ/mol  (loss of water)
→ C/C=C(/C)SCCC.O: reaction energy 54 ± 3 kJ/mol; barrier 313 ± 3 kJ/mol  (loss of water)
→ C.CCCSC(=O)CC: reaction energy -2 ± 3 kJ/mol; barrier 356 ± 3 kJ/mol  (loss of methane)
→ CCCSCC(O)CC: reaction energy 12 ± 3 kJ/mol; barrier 365 ± 3 kJ/mol
→ CC.CCCSC(C)=O: reaction energy 8 ± 3 kJ/mol; barrier 369 ± 3 kJ/mol  (loss of ethane)
→ CCCSCC(C)(C)O: reaction energy -1 ± 3 kJ/mol; barrier 381 ± 3 kJ/mol

From C=C=C1SCCC1(O)C=C
→ O/C1=C\CCC#CSCC1: reaction energy 27 ± 3 kJ/mol; barrier 147 ± 3 kJ/mol  ([3,3] sigmatropic shift)
→ C=C=CSCCC(=O)C=C: reaction energy 39 ± 3 kJ/mol; barrier 317 ± 3 kJ/mol
→ C=CC(=S)C(O)(C=C)C=C: reaction energy 31 ± 3 kJ/mol; barrier 351 ± 9 kJ/mol
→ C=C=C(SCC)C(=O)C=C: reaction energy 23 ± 3 kJ/mol; barrier 374 ± 3 kJ/mol
→ C=C.C=C=C1SCCC1=O: reaction energy 56 ± 3 kJ/mol; barrier 374 ± 3 kJ/mol  (loss of ethylene)

From C=CN(C)CS.CC(=S)P(F)F
→ C=C(SCCN(C)CS)P(F)F: reaction energy -59 ± 4 kJ/mol; barrier 121 ± 4 kJ/mol  (addition)